Computed reactant, transition state and product (gas phase, electronic energies; machine-learned potential, ±0.02 eV)

C=N[C@]1(C)C[C@@H](C)SC1=O → C=CCC(C)(N=C)C(O)=S

21
reactant, positions in Å
C -0.8 1.1 2.7
N -1.2 0.7 1.6
C -0.4 0.5 0.4
C -0.9 1.4 -0.7
C -0.4 -1.0 0.1
C 0.8 -1.5 -0.6
C 0.9 -1.4 -2.1
S 2.2 -0.5 0.2
C 1.1 0.8 0.7
O 1.5 1.8 1.1
H -1.5 1.2 3.5
H 0.2 1.4 2.9
H -0.3 1.2 -1.6
H -0.8 2.4 -0.3
H -1.9 1.2 -0.8
H -1.3 -1.2 -0.6
H -0.6 -1.6 1.0
H 1.0 -2.6 -0.3
H 0.1 -2.0 -2.5
H 0.7 -0.4 -2.4
H 1.8 -1.8 -2.5

21
transition state, 3.00 eV above the reactant
C -0.5 0.7 2.8
N -1.0 0.1 1.8
C -0.5 0.3 0.5
C -1.3 1.4 -0.2
C -0.6 -1.1 -0.3
C 0.6 -1.6 -0.9
C 1.1 -0.9 -2.1
S 2.1 -0.7 1.1
C 1.1 0.5 0.4
O 1.4 1.2 -0.6
H -0.9 0.6 3.8
H 0.4 1.3 2.7
H -1.0 1.5 -1.2
H -1.1 2.3 0.3
H -2.3 1.1 -0.1
H -1.4 -1.0 -1.0
H -1.0 -1.9 0.5
H 1.1 -2.5 -0.6
H 0.4 -0.4 -2.7
H 1.5 0.2 -1.5
H 2.0 -1.4 -2.6

21
product, 1.08 eV relative to the reactant
C -0.6 0.8 2.6
N -1.0 0.6 1.4
C -0.1 0.3 0.3
C -0.5 1.3 -0.8
C -0.5 -1.1 -0.1
C 0.2 -1.6 -1.3
C -0.5 -1.9 -2.5
S 2.3 -0.7 1.3
C 1.3 0.5 0.7
O 1.7 1.7 0.7
H -1.3 1.1 3.4
H 0.4 0.8 2.9
H 0.2 1.1 -1.7
H -0.4 2.3 -0.5
H -1.5 1.1 -1.1
H -1.6 -1.1 -0.2
H -0.2 -1.8 0.7
H 1.3 -1.7 -1.3
H -1.6 -1.9 -2.5
H 2.6 1.8 1.0
H 0.1 -2.3 -3.3

Bond lengths, start to saddle to product (Å; atoms in order): C6-S8 1.82, 2.65, 3.50; C7-H20 1.09, 1.33, 5.91; O10-H20 4.28, 1.30, 0.97


CC#C/C(C)=C1\CCOC1 → CC=C=C(C)C1=CCOC1 ([1,5] hydrogen shift)

22
reactant, positions in Å
C -1.2 2.1 3.2
C -0.6 1.2 2.2
C -0.1 0.5 1.5
C 0.6 -0.4 0.6
C 1.7 -1.3 1.1
C 0.2 -0.6 -0.7
C -0.9 0.2 -1.4
C -0.7 -0.0 -2.8
O -0.1 -1.4 -2.9
C 0.7 -1.5 -1.8
H -1.4 1.6 4.1
H -2.2 2.5 2.8
H -0.6 3.0 3.4
H 2.2 -1.9 0.4
H 2.5 -0.6 1.6
H 1.3 -1.9 1.9
H -0.9 1.3 -1.1
H -1.9 -0.2 -1.1
H 0.0 0.7 -3.2
H -1.6 -0.0 -3.5
H 0.8 -2.5 -1.5
H 1.7 -1.1 -2.1

22
transition state, 2.23 eV above the reactant
C -1.4 2.3 2.0
C -0.4 1.3 1.4
C 0.2 0.2 1.7
C 0.7 -0.8 0.9
C 1.9 -1.6 1.2
C 0.1 -0.8 -0.4
C -0.9 0.2 -0.8
C -0.9 0.2 -2.3
O -0.1 -1.0 -2.7
C 0.7 -1.4 -1.6
H -1.7 2.0 2.9
H -2.3 2.3 1.3
H -1.0 3.3 2.0
H 2.4 -2.0 0.3
H 2.6 -1.0 1.8
H 1.6 -2.4 1.9
H -0.4 1.3 0.1
H -1.8 0.2 -0.3
H -0.4 1.1 -2.7
H -1.8 0.1 -2.7
H 0.7 -2.5 -1.6
H 1.7 -1.1 -1.7

22
product, 0.18 eV relative to the reactant
C -0.8 2.4 2.6
C 0.2 2.1 1.6
C 0.5 0.9 1.0
C 0.7 -0.2 0.5
C 1.6 -1.2 1.1
C -0.0 -0.6 -0.8
C -1.2 -0.2 -1.3
C -1.4 -0.8 -2.6
O -0.4 -1.8 -2.8
C 0.6 -1.7 -1.7
H -1.4 1.5 2.8
H -1.5 3.1 2.2
H -0.4 2.8 3.5
H 2.4 -1.5 0.4
H 2.1 -0.8 2.0
H 1.1 -2.2 1.3
H 0.9 2.9 1.3
H -1.8 0.6 -0.8
H -1.5 -0.1 -3.4
H -2.4 -1.4 -2.6
H 0.7 -2.6 -1.2
H 1.5 -1.4 -2.1

Bond lengths, start to saddle to product (Å; atoms in order): C7-H17 1.09, 1.52, 4.52; C2-H17 3.34, 1.32, 1.09